Dissociation, calculated (electronic energies, gas phase; products in contact)

barrier, reaction energy in kcal/mol
CNC(C)(Cl)/C(C)=C\N | CN/C(C)=C(/C)C=[NH2+].[Cl-] | 15 ± 1 | 1 ± 1
CC(C)C(Br)NO | CC(C)/C=[NH+]/O.[Br-] | 12 ± 1 | 2 ± 1
CN(C)C(C)(N)Cl | CC(=[NH2+])N(C)C.[Cl-] | 5 ± 1 | -3 ± 1
CCC(N)(Br)CC=N | CCC(=[NH2+])CC=N.[Br-] | 19 ± 1 | 11 ± 1
CN1CC1(Br)C(=S)Cl | C[N+]1=C(C(=S)Cl)C1.[Br-] | 41 ± 1 | 36 ± 2